Loss of methanethiol, calculated (gas phase, no zero-point energy; products apart; closed-shell steps only; from a machine-learned potential, ±0.5 kcal/mol)

(barrier, reaction energy; kcal/mol)
CNC[C@]1(C)C[C@]1(S)OC → CNCC1(C)CC1=O.CS: 79.7, +16.1
CC#CCSC → C=C=C=C.CS: 69.5, +33.7
C/C=C(/Cl)C(O)SC → C/C=C(/Cl)C=O.CS: 47.8, +14.3
CSCB(O)O → CS.OB1CO1: 91.3, +59.6
CSCC(C)C → C=C(C)C.CS: 70.1, +20.9
CSCSCC=O → C=[S+]/C=C\[O-].CS: 53.9, +45.4
COCCSC → C=COC.CS: 73.6, +18.6
C/N=C(\SC)C(C)(C)O → C/N=C(\C)C(C)=O.CS: 67.9, +12.3
CSC1C=C1C(F)F → CS.FC(F)=C1C=C1: 62.5, +37.3
C=C(SC)C(=O)NCC → C#CC(=O)NCC.CS: 90.6, +41.9